Ring closure (ring of 4), calculated (gas phase, no zero-point energy; closed-shell steps only; ±0.03 eV)

(barrier, reaction energy; eV)
- CCC/C(=C/N=N)OC → CCCC1(OC)C=NN1: 1.64, +0.38
- C=C(CC)C(=O)OBO → CCC1=C(OBO)OC1: 2.77, +1.78
- NC1=C(N=C=O)CC=N1 → NC12N=CCC1=NC2=O: 2.66, +1.83
- COC(=C=O)C(=O)C=S → COC1=C(C=S)OC1=O: 0.64, +0.23
- CCB(C)C(=N)/N=C/CN → CCB(C)C1=NC(CN)N1: 1.90, +0.30
- OC/C(O)=C(Br)\N=C\S → OC[C@]1(O)C(Br)=N[C@@H]1S: 1.75, +0.59